Computed reactant, transition state and product (gas phase, electronic energies; from a machine-learned potential, ±1.4 kJ/mol)

O=CC1CCC(=O)C1 → O=C1CC/C(=C\O)C1 ([1,3] hydrogen shift)

Reactant (Å):
O 2.699 0.159 -1.201
C 1.602 -0.287 -0.972
C 0.894 -0.122 0.352
C 0.067 1.188 0.336
C -1.227 0.816 -0.384
C -1.431 -0.661 -0.073
O -2.430 -1.296 -0.296
C -0.158 -1.208 0.563
H 1.049 -0.839 -1.759
H 1.660 -0.091 1.124
H -0.147 1.472 1.367
H 0.610 2.007 -0.129
H -2.099 1.394 -0.090
H -1.125 0.907 -1.468
H 0.092 -2.182 0.146
H -0.359 -1.349 1.627

Transition state (Å), 295 kJ/mol above it:
O 2.772 0.333 -0.590
C 1.730 -0.376 -0.821
C 0.770 -0.216 0.202
C 0.021 1.140 0.256
C -1.360 0.818 -0.319
C -1.606 -0.638 0.046
O -2.669 -1.205 0.010
C -0.280 -1.273 0.460
H 1.716 -1.029 -1.693
H 2.111 0.381 0.519
H -0.077 1.461 1.293
H 0.550 1.921 -0.284
H -2.171 1.447 0.041
H -1.343 0.876 -1.410
H -0.123 -2.205 -0.083
H -0.346 -1.530 1.519

Product (Å), at 25 kJ/mol:
O 2.845 0.409 -0.570
C 1.869 -0.530 -0.406
C 0.628 -0.309 0.021
C 0.009 1.034 0.331
C -1.428 0.886 -0.183
C -1.736 -0.601 -0.075
O -2.832 -1.095 -0.156
C -0.435 -1.363 0.153
H 2.223 -1.514 -0.673
H 2.506 1.263 -0.291
H 0.004 1.212 1.409
H 0.526 1.872 -0.137
H -2.174 1.476 0.343
H -1.482 1.143 -1.244
H -0.349 -2.196 -0.542
H -0.481 -1.781 1.164

Bond lengths, start to saddle to product (Å; atoms in order): C3-H10 1.09, 1.50, 2.47; O1-H10 2.56, 1.29, 0.96